Easiest reactions found, calculated (gas phase, electronic energies; reactants and products apart; closed-shell steps only; machine-learned potential)

Reactant: CC#CC(C)(C)CNN
Product: C=NN.CC=C=C(C)C
Barrier: 201 ± 3 kJ/mol
Reaction energy: 64 ± 3 kJ/mol

Reactant: CC#CC(C)(C)CNN
Product: CC#CC(C)(C)C=N.N
Barrier: 300 ± 3 kJ/mol
Reaction energy: -52 ± 3 kJ/mol

Reactant: C=C(N)C(C)C.C=CC#CPC
Product: CPC#CC(C)CC(N)=C(C)C
Barrier: 134 ± 4 kJ/mol
Reaction energy: -102 ± 4 kJ/mol

Reactant: C=C(N)C(C)C.C=CC#CPC
Product: CPC1=C=CCC(N)(C(C)C)C1
Barrier: 145 ± 9 kJ/mol
Reaction energy: -39 ± 4 kJ/mol

Reactant: C#CC(C)(CCl)C(C)(C)F
Product: C#CC(C)(CCl)C(=C)C.F
Barrier: 251 ± 3 kJ/mol
Reaction energy: 73 ± 3 kJ/mol

Reactant: C#CC(C)(CCl)C(C)(C)F
Product: C=C(C)F.C=C=C(C)CCl
Barrier: 271 ± 3 kJ/mol
Reaction energy: 93 ± 3 kJ/mol

Reactant: C#CC(C)(CCl)C(C)(C)F
Product: C#CCC(C)(Cl)C(C)(C)F
Barrier: 281 ± 3 kJ/mol
Reaction energy: -6 ± 3 kJ/mol

Reactant: C#CC(C)(CCl)C(C)(C)F
Product: CC(=C=CCCl)C(C)(C)F
Barrier: 314 ± 9 kJ/mol
Reaction energy: -18 ± 3 kJ/mol

Reactant: COC(C)(CBr)N=O
Product: C/C(CBr)=N/O.C=O
Barrier: 183 ± 2 kJ/mol
Reaction energy: -24 ± 2 kJ/mol

Reactant: COC(C)(CBr)N=O
Product: C=C(CBr)OC.N=O
Barrier: 197 ± 2 kJ/mol
Reaction energy: 105 ± 2 kJ/mol

Reactant: COC(C)(CBr)N=O
Product: COCC(C)(Br)N=O
Barrier: 261 ± 3 kJ/mol
Reaction energy: 6 ± 2 kJ/mol

Reactant: COC(C)(CBr)N=O
Product: C/C(=C\Br)N=O.CO
Barrier: 307 ± 2 kJ/mol
Reaction energy: 62 ± 2 kJ/mol

Reactant: C[C@H]1N(CN)OC=N[C@@]1(F)Br
Product: C/C=N/CN.O=C/N=C(/F)Br
Barrier: 164 ± 3 kJ/mol
Reaction energy: -15 ± 3 kJ/mol

Reactant: C[C@H]1N(CN)OC=N[C@@]1(F)Br
Product: C[C@@H](/N=C\N)[C@](F)(Br)/N=C\O
Barrier: 227 ± 3 kJ/mol
Reaction energy: -166 ± 3 kJ/mol

Reactant: C[C@H]1N(CN)OC=N[C@@]1(F)Br
Product: C/C(=N\CN)C(F)(Br)NC=O
Barrier: 251 ± 3 kJ/mol
Reaction energy: -131 ± 3 kJ/mol

Reactant: C[C@H]1N(CN)OC=N[C@@]1(F)Br
Product: CN(CN)[C@H]1OC=N[C@@]1(F)Br
Barrier: 268 ± 3 kJ/mol
Reaction energy: -100 ± 3 kJ/mol

Reactant: C[C@H]1N(CN)OC=N[C@@]1(F)Br
Product: C=N.C[C@H]1NOC=N[C@@]1(F)Br
Barrier: 277 ± 3 kJ/mol
Reaction energy: 91 ± 3 kJ/mol

Reactant: CCC(=O)[B-]1(CC)[NH2+]C1N
Product: CC.CC[B-]1(C#[O+])NC1N
Barrier: 252 ± 3 kJ/mol
Reaction energy: 109 ± 3 kJ/mol

Reactant: CCC(=O)[B-]1(CC)[NH2+]C1N
Product: CC.CCC(=O)B1NC1N
Barrier: 285 ± 3 kJ/mol
Reaction energy: 139 ± 3 kJ/mol

Reactant: C=C(OC)C(=N)S
Product: C=C(OC)C(N)=S
Barrier: 114 ± 2 kJ/mol
Reaction energy: -50 ± 2 kJ/mol

Reactant: C=C(OC)C(=N)S
Product: COC1(C)SC1=N
Barrier: 185 ± 2 kJ/mol
Reaction energy: 30 ± 2 kJ/mol

Reactant: C=C(OC)C(=N)S
Product: COC1=C(S)NC1
Barrier: 251 ± 2 kJ/mol
Reaction energy: 101 ± 2 kJ/mol

Reactant: C[Si](C)(C)COC(=O)OCC#N
Product: C[Si]1(C)COC(O)(OCC#N)C1
Barrier: 348 ± 4 kJ/mol
Reaction energy: 48 ± 4 kJ/mol

Reactant: C[Si](C)(C)COC(=O)OCC#N
Product: C=O.C[Si](C)(C)COC(=O)C#N
Barrier: 367 ± 4 kJ/mol
Reaction energy: 124 ± 4 kJ/mol

Reactant: C=C=C=C(N)CC
Product: CC#CC(=N)CC
Barrier: 194 ± 2 kJ/mol
Reaction energy: -52 ± 2 kJ/mol

Reactant: C=C=C=C(N)CC
Product: C=C.C=CC#CN
Barrier: 234 ± 2 kJ/mol
Reaction energy: 107 ± 2 kJ/mol

Reactant: C=C=C=C(N)CC
Product: CC#CC1(N)CC1
Barrier: 299 ± 2 kJ/mol
Reaction energy: 8 ± 2 kJ/mol

Reactant: C=C=C=C(N)CC
Product: C=C=[C-]/C([NH3+])=C/C
Barrier: 327 ± 2 kJ/mol
Reaction energy: 234 ± 2 kJ/mol

Reactant: C[C@]1(O)C[C@H](F)O1
Product: C=C(C)O.O=CF
Barrier: 166 ± 2 kJ/mol
Reaction energy: 24 ± 2 kJ/mol

Reactant: C[C@]1(O)C[C@H](F)O1
Product: C=CF.CC(=O)O
Barrier: 287 ± 2 kJ/mol
Reaction energy: 2 ± 2 kJ/mol

Reactant: C[C@]1(O)C[C@H](F)O1
Product: CC(=O)OC(C)F
Barrier: 287 ± 2 kJ/mol
Reaction energy: -96 ± 2 kJ/mol

Reactant: CC1CCCSN1
Product: CC1CCC[NH+]1[S-]
Barrier: 252 ± 9 kJ/mol
Reaction energy: 62 ± 2 kJ/mol

Reactant: CC1CCCSN1
Product: C=CCCCSN
Barrier: 324 ± 2 kJ/mol
Reaction energy: 66 ± 2 kJ/mol

Reactant: CC1CCCSN1
Product: CC(=N)CCCS
Barrier: 341 ± 2 kJ/mol
Reaction energy: -2 ± 2 kJ/mol

Reactant: CC1CCCSN1
Product: C/C=N/SCCC
Barrier: 442 ± 2 kJ/mol
Reaction energy: 40 ± 2 kJ/mol

Reactant: N=C=CON1C=C1
Product: N=C(C=O)C1C=N1
Barrier: 9 ± 2 kJ/mol
Reaction energy: -365 ± 2 kJ/mol

Reactant: N=C=CON1C=C1
Product: N=C=COC1C=N1
Barrier: 56 ± 2 kJ/mol
Reaction energy: -229 ± 2 kJ/mol